Loss of formaldehyde: 15 computed examples (gas phase, no zero-point energy; products apart; closed-shell steps only; machine-learned potential)

barrier, reaction energy in kcal/mol
N=C(CBr)OCO>>C=O.NC(=O)CBr  39.7 ± 0.5  1.5 ± 0.5
O=CCC(CO)C1CCC1>>C=C(CO)C1CCC1.C=O  71.4 ± 0.4  30.5 ± 0.4
O=C(F)C(Cl)(Br)SCO>>C=O.O=C(F)C(S)(Cl)Br  50.4 ± 0.6  20.3 ± 0.6
C#CC(CO)NCC>>C#CCNCC.C=O  91.4 ± 0.6  23.2 ± 0.6
CCC(CF)CC=O>>C=C(CC)CF.C=O  74.7 ± 0.6  31.1 ± 0.6
N=C=C(N)CCO>>C=C(N)C=N.C=O  32.0 ± 0.5  5.0 ± 0.5
O=CCC(C=O)Cc1cccs1>>C=O.O=CC/C=C/c1cccs1  70.2 ± 0.8  29.5 ± 0.8
C=CC(P)OC>>C/C=C\P.C=O  48.9 ± 0.4  6.3 ± 0.4
CC(N)CC=O>>C=C(C)N.C=O  58.7 ± 0.4  24.9 ± 0.4
O=CCC(CCCO)C(F)(F)F>>C=O.CCC(CC=O)C(F)(F)F  96.9 ± 0.8  19.4 ± 0.8
COC(=O)C(C)CC=O>>C=O.CC([C]O)CC=O  107.3 ± 0.4  88.3 ± 0.4
O=CCC(Cl)CO>>C=O.O=CCCCl  99.4 ± 0.5  21.2 ± 0.5
CC[C@@]1(C=O)C[C@@H](C)C=C1Cl>>C=O.CCC1=C(Cl)C=C(C)C1  55.5 ± 0.8  24.4 ± 0.8
COc1ccc(C(CBr)CC=O)cc1>>C=O.O=CCC(CBr)c1ccccc1  110.2 ± 1.0  13.1 ± 1.0
O=CCC(CCO)OC(F)(F)F>>C=O.CC(CC=O)OC(F)(F)F  97.2 ± 0.8  17.6 ± 0.8